Calculated reaction energies (gas phase, electronic energies; reactants and products apart; closed-shell steps only; from a machine-learned potential, ±0.7 kcal/mol)

{
  "reactant": "CC/C=C\\N=C(/C)F",
  "reactions_kcal_mol": [
    {
      "product": "C/C=C/C=N\\C(C)F",
      "reaction_energy": 5,
      "type": "[1,5] hydrogen shift"
    },
    {
      "product": "C=C(F)/N=C/CCC",
      "reaction_energy": 6,
      "type": "[1,5] hydrogen shift"
    },
    {
      "product": "CC/C=C\\N1CC1F",
      "reaction_energy": 30
    },
    {
      "product": "CC1(F)CCCC=N1",
      "reaction_energy": -15
    }
  ]
}


{
  "reactant": "CC#CCN.O[C@H]1C[C@H]1BS",
  "reactions_kcal_mol": [
    {
      "product": "C/C(=C\\CN)O[C@H]1C[C@H]1BS",
      "reaction_energy": -31,
      "type": "addition"
    }
  ]
}


{
  "reactant": "C/C(=C(\\N)N=N)C(C)C",
  "reactions_kcal_mol": [
    {
      "product": "CC(C)=C(C)/C(N)=N\\N",
      "reaction_energy": -6,
      "type": "[1,5] hydrogen shift"
    },
    {
      "product": "C/C(=[C-]\\[NH3+])C(C)C.N#N",
      "reaction_energy": 18,
      "type": "loss of nitrogen"
    },
    {
      "product": "C=C(/C(N)=N/N)C(C)C",
      "reaction_energy": -8,
      "type": "[1,5] hydrogen shift"
    }
  ]
}


{
  "reactant": "CC1=C(CCl)C(C)OCC1",
  "reactions_kcal_mol": [
    {
      "product": "C=C1CCOC(C)C1=C.Cl",
      "reaction_energy": 19,
      "type": "loss of hydrogen chloride"
    },
    {
      "product": "C=C(C)/C(=C/C)CCl.C=O",
      "reaction_energy": 32,
      "type": "retro-[4+2] cycloaddition"
    },
    {
      "product": "C=C1C(C)=CCOC1C.Cl",
      "reaction_energy": 15,
      "type": "loss of hydrogen chloride"
    },
    {
      "product": "C=C/C(CCl)=C(/C)CCO",
      "reaction_energy": 14
    },
    {
      "product": "C=C/C(C)=C(/CCl)C(C)O",
      "reaction_energy": 13
    },
    {
      "product": "CC/C(C)=C(/CCl)C(C)=O",
      "reaction_energy": -2
    }
  ]
}


{
  "reactant": "CC(C)(C)CC#CP",
  "reactions_kcal_mol": [
    {
      "product": "CC(C)(C)CC=C=P",
      "reaction_energy": 0
    },
    {
      "product": "C=C(C)C.C=C=CP",
      "reaction_energy": 29
    },
    {
      "product": "CC1(C)CC=C(P)C1",
      "reaction_energy": -25
    }
  ]
}


{
  "reactant": "CC1(Cl)CCCSN1CC=O",
  "reactions_kcal_mol": [
    {
      "product": "C=C1CCCSN1CC=O.Cl",
      "reaction_energy": 20,
      "type": "loss of hydrogen chloride"
    },
    {
      "product": "CCCC(C)(Cl)[N+](=S)/C=C/[O-]",
      "reaction_energy": 20
    },
    {
      "product": "CC(Cl)(CCCS)/N=C/C=O",
      "reaction_energy": 1
    },
    {
      "product": "CC1(Cl)CCCSN1/C=C/O",
      "reaction_energy": 9,
      "type": "[1,3] hydrogen shift"
    },
    {
      "product": "CC(Cl)(CCC=S)NCC=O",
      "reaction_energy": 4
    },
    {
      "product": "C=C(Cl)CCCSNCC=O",
      "reaction_energy": 19
    }
  ]
}